Easiest reactions found, calculated (gas phase, electronic energies; products apart; closed-shell steps only; ±3 kJ/mol)

CC(Cl)(C=N)N=C=NC#N

| product | reaction energy (kJ/mol) | barrier (kJ/mol) | kind |
|---|---|---|---|
| C/C(C=N)=N/C(Cl)=N/C#N | -15 | 162 | [1,3] shift of a group |
| C=C(Cl)C=N.N#CNC#N | 92 | 206 |  |
| C=C(Cl)C=N.N#CN=C=N | 101 | 234 |  |

CCC12CCNN1CC2

| product | reaction energy (kJ/mol) | barrier (kJ/mol) | kind |
|---|---|---|---|
| CCC12C[CH-]N1[NH2+]CC2 | 282 | 284 | hydrogen shift |
| CC=C1CCNNCC1 | -2 | 314 |  |
| CCC12[CH-]C[NH2+]N1CC2 | 299 | 329 | hydrogen shift |